Computed reactions, easiest found (electronic energies, gas phase; products apart; closed-shell steps only; from a machine-learned potential, ±3 kJ/mol)

# CC(=O)OC1=C(N)OC1
- C=C(OC(C)=O)C(N)=O: Ea = 95 kJ/mol   reaction energy -170 kJ/mol  (ring opening)
- C=O.CC(=O)OC#CN: Ea = 242 kJ/mol   reaction energy 166 kJ/mol  (retro-[2+2] cycloaddition)
- CC(=O)OC(=C=N)CO: Ea = 250 kJ/mol   reaction energy -4 kJ/mol
- C=C=O.NC1OCC1=O: Ea = 269 kJ/mol   reaction energy 92 kJ/mol  (loss of ketene)
- C=C(O)OC1=C(N)OC1: Ea = 314 kJ/mol   reaction energy 124 kJ/mol  ([1,3] hydrogen shift)

# NB1CCC1C(F)=C=C=O
- NB(F)CCC=C=C=C=O: Ea = 133 kJ/mol   reaction energy -147 kJ/mol
- NB1CC/C=C(/F)C#CO1: Ea = 175 kJ/mol   reaction energy -50 kJ/mol  ([1,5] shift of a group)
- NB1CC/C=C(\F)C#CO1: Ea = 224 kJ/mol   reaction energy 137 kJ/mol  ([1,5] shift of a group)
- NBC/C=C\C(F)=C=C=O: Ea = 301 kJ/mol   reaction energy 9 kJ/mol
- CCC(B=N)C(F)=C=C=O: Ea = 304 kJ/mol   reaction energy 37 kJ/mol

# C/C=C\CP(C)(C)=O
- C/C=C\C=P(C)(C)O: Ea = 233 kJ/mol   reaction energy 134 kJ/mol  ([1,3] hydrogen shift)
- C=P(C)(O)C/C=C\C: Ea = 240 kJ/mol   reaction energy 154 kJ/mol  ([1,3] hydrogen shift)
- CP1(C)(O)CC=CC1: Ea = 246 kJ/mol   reaction energy 154 kJ/mol
- CC1OP2(C)(C)CC12: Ea = 257 kJ/mol   reaction energy 241 kJ/mol
- C=CCC.C=[P+](C)[O-]: Ea = 267 kJ/mol   reaction energy 197 kJ/mol
- C/C=C1\CP1(C)(C)O: Ea = 294 kJ/mol   reaction energy 253 kJ/mol
- C=CC=C.C[PH](C)=O: Ea = 298 kJ/mol   reaction energy 135 kJ/mol  (loss of butadiene)
- C[C@@H]1C[C@H]1P(C)(C)=O: Ea = 312 kJ/mol   reaction energy 18 kJ/mol
- CC1C=C[PH](C)(C)O1: Ea = 387 kJ/mol   reaction energy 177 kJ/mol